Computed reactions, easiest found (electronic energies, gas phase; from a machine-learned potential, ±0.6 kcal/mol)

C#C/C=C\C(S)=C/C

| product | barrier (kcal/mol) | reaction energy (kcal/mol) |
|---|---|---|
| CC1C=C=CC=C1S | 36.2 | +9.0 |
| C#CC/C=C(/S)C=C | 42.7 | +4.4 |
| C#C[C@@H]1C=C(S)[C@H]1C | 47.7 | +8.7 |
| CC=C=CC=C=CS | 54.9 | +12.6 |
| C#C/C=C\C(=S)CC | 56.5 | -2.7 |